Retro-[2+2] cycloaddition, calculated (gas phase, no zero-point energy; products apart, ions in contact; closed-shell steps only; machine-learned potential)

barrier, reaction energy in eV
C[C@@]1(F)O[C@@H](Br)O1>>CC(=O)F.O=CBr  1.64 ± 0.02  -0.52 ± 0.02
O=C(C(=S)Cl)C1OCO1>>C=O.O=CC(=O)C(=S)Cl  1.54 ± 0.03  0.02 ± 0.03
C1CC2(C1)OCP2>>C=P.O=C1CCC1  2.21 ± 0.02  0.24 ± 0.02
CN1C(=O)OC1(C)N>>CC(N)=O.CN=C=O  1.26 ± 0.02  0.04 ± 0.02
[O-]/C=C\C1CCC1>>C=C.C=C/C=C\[O-]  1.80 ± 0.09  0.29 ± 0.01
CCCC1=NC(N)C1>>C=CN.CCCC#N  2.40 ± 0.02  -0.05 ± 0.02
C[C@H](P)[C@@H]1O[C@@H](S)P1>>CC(P)C=P.O=CS  2.15 ± 0.09  0.20 ± 0.02
CC[C@]1(C)CC[C@@]1(P)Cl>>C=C(C)CC.C=C(P)Cl  3.22 ± 0.09  1.00 ± 0.03
CN1C(=O)OC1(C)N>>C/N=C(\C)N.O=C=O  0.85 ± 0.02  -0.36 ± 0.02
CN1C[C@H]2CC[C@H](Br)N[C@H]21>>BrC1CCC=CN1.C=NC  2.71 ± 0.09  0.63 ± 0.03
NN1C=NCCC12CNO2>>C=N.NN1C=NCCC1=O  2.88 ± 0.09  -1.83 ± 0.03
C[C@H](S)C[C@H]1OCS1>>C=S.CC(S)CC=O  1.59 ± 0.03  0.42 ± 0.03